Computed reactions and their energies (gas phase, no zero-point energy; reactants and products apart; closed-shell steps only; ±0.03 eV)

Reactions of C=C(O)C(=C)C#N
- N#CC1=C(O)CC1: reaction energy +0.19 eV  (ring closure (ring of 4))
- C=C(C#N)C(C)=O: reaction energy -0.39 eV  ([1,3] hydrogen shift)
- C=C=C=N.C=C=O: reaction energy +2.59 eV  (loss of ketene)
- C=C1OC(=N)C1=C: reaction energy +0.88 eV
- C#CC(=C)C#N.O: reaction energy +1.48 eV  (loss of water)
- N#CC1CCC1=O: reaction energy -0.12 eV


Reactions of CSC(=O)CC=O.O=CO
- CSC(O)(CC=O)OC=O: reaction energy +0.07 eV  (addition)


Reactions of CSC(=O)CBr.Cl
- CSC(O)(Cl)CBr: reaction energy +0.03 eV  (addition)
- CS.O=C(Cl)CBr: reaction energy +0.39 eV


Reactions of CSC(=O)Cc1ccco1.[SiH4]
- CSC(=O)CC1([SiH3])C=CCO1: reaction energy -0.22 eV  (addition)
- CSC(Cc1ccco1)O[SiH3]: reaction energy -1.35 eV  (addition)
- CSC(=O)C[C@H]1C=C[C@H]([SiH3])O1: reaction energy -0.24 eV  (addition)
- CS[SiH3].O=CCc1ccco1: reaction energy -0.33 eV


Reactions of C=C=NC#CC.O=C/C=C\F
- C=C1N=C=C(C)[C@H](C=O)[C@@H]1F: reaction energy -1.25 eV  ([4+2] cycloaddition)
- C=C1N=C=C(C)[C@H](F)[C@@H]1C=O: reaction energy -1.32 eV  ([4+2] cycloaddition)


Reactions of CC(N)/C=C\C#N
- CC(=N)CCC#N: reaction energy -0.38 eV
- CC1C=CC(=N)N1: reaction energy -0.36 eV
- C=CC#N.CC=N: reaction energy +0.93 eV
- CC(N)C=C=C=N: reaction energy +1.69 eV


Reactions of C=P.CSC(=O)CNC(C)=O
- CPO/C(=C\NC(C)=O)SC: reaction energy -0.87 eV  (addition)
- C=C(NCC(=O)SC)OPC: reaction energy -0.35 eV  (addition)
- CS/C(=C/NC(C)=O)OCP: reaction energy +0.08 eV  (addition)
- CPO/C(C)=N\CC(=O)SC: reaction energy -0.67 eV  (addition)
- C=POC(C)NCC(=O)SC: reaction energy -0.41 eV  (addition)
- CPN(CC(=O)SC)C(C)=O: reaction energy -1.36 eV  (addition)
- C=PC(=O)CNC(C)=O.CS: reaction energy +0.34 eV
- C=POC(CNC(C)=O)SC: reaction energy -0.76 eV  (addition)
- C=PC(O)(CNC(C)=O)SC: reaction energy -0.31 eV  (addition)


Reactions of BC(C)/C(=C\OC)CC
- CCB/C(=C\OC)CC: reaction energy -0.57 eV
- B/C(=C\OC)CC.C=C: reaction energy +0.91 eV  (loss of ethylene)


Reactions of C=C(SCC)/C(O)=C/C
- CCSC1=C(O)C(C)C1: reaction energy +0.19 eV  (ring closure (ring of 4))
- C/C=C(\O)C(C)=S.C=C: reaction energy +0.66 eV  (loss of ethylene)
- C/C=C([O-])/C(C)=[S+]\CC: reaction energy +1.28 eV  ([1,4] hydrogen shift)
- C/C=C(\O)[C-](C)/[S+]=C/C: reaction energy +1.35 eV  ([1,4] hydrogen shift)
- CC/C(O)=C1\CCCS1: reaction energy -0.78 eV


Reactions of OCN1CCC1=S
- C=O.SC1=NCC1: reaction energy +1.52 eV  (loss of formaldehyde)
- C=C.OCN=C=S: reaction energy +0.74 eV  (retro-[2+2] cycloaddition)
- C=O.S=C1CCN1: reaction energy +0.97 eV  (loss of formaldehyde)
- C=NCCC(O)=S: reaction energy -0.06 eV
- SC12CCN1CO2: reaction energy +1.45 eV
- OCN1CC=C1S: reaction energy +1.19 eV  ([1,3] hydrogen shift)
- O/C=N\CCC=S: reaction energy +0.27 eV


Reactions of CSC(=O)CC(F)F.O
- CS.O=C(O)CC(F)F: reaction energy -0.05 eV
- CSC(O)(O)CC(F)F: reaction energy +0.13 eV  (addition)
- CSC(=O)CC(O)F.F: reaction energy -0.06 eV
- CC(F)F.CSC(=O)O: reaction energy -0.27 eV
- CSO.O=CCC(F)F: reaction energy +1.44 eV


Reactions of C[C@H]1CC[C@@H](O)[C@@H]1Cl
- CC1CCC=C1Cl.O: reaction energy +0.57 eV  (loss of water)
- CC[C@H](C)[C@@H](Cl)C=O: reaction energy +0.42 eV
- CC(CCl)CCC=O: reaction energy +0.41 eV